Computed reactions, easiest found (gas phase, electronic energies; relative to the pair in contact; ±0.5 kcal/mol)

reactant: C=C=O.C=[N+]([O-])[O-]
product: C=C([O-])O[N+](=C)[O-]
barrier: 2 kcal/mol
reaction energy: -3 kcal/mol

reactant: C=C=O.C=[N+]([O-])[O-]
product: C=C([O-])C[N+](=O)[O-]
barrier: 2 kcal/mol
reaction energy: -19 kcal/mol